Loss of water: 6 computed examples (gas phase, electronic energies; products apart; closed-shell steps only)

reaction energy in kcal/mol
C/C(=C/O)N(O)C(C)S>>C/C(C=O)=N\C(C)S.O  -32.2 ± 0.6
C[C@H](C[SiH3])C[C@](C)(N)O>>C=C(N)CC(C)C[SiH3].O  13.2 ± 0.6
C[C@H](N)[C@@](N)(O)CN>>C/C(N)=C(/N)CN.O  15.8 ± 0.6
CBNC(S)N(C)O>>C=NC(S)NBC.O  -19.2 ± 0.6
CC/C(O)=C/CO>>C=C/C(O)=C\C.O  13.5 ± 0.3
C[Si](C)(Cl)CCC(=O)O>>C[Si]1(Cl)CCC(=O)C1.O  20.7 ± 0.6